Substituent effects on [R]c1ccco1 with methylborane (addition), calculated (electronic energies, gas phase; relative to separate molecules; lowest routes found; ±0.7 kcal/mol)

R = dihydroxyboryl: BC.OB(O)c1ccco1 → CBC1(B(O)O)C=CCO1

barrier, reaction energy (kcal/mol)
R = dihydroxyboryl, 33.6, -8.2
R = propargyl, 26.4, -10.7
R = carboxy, 27.9, -9.0
R = methoxymethyl, 25.7, -11.8
R = H, 26.6, -10.7
R = hydroxymethyl, 25.3, -12.7
R = formyl, 28.4, -8.8
R = methylsulfinyl, 25.5, -18.5